Computed reactions, easiest found (gas phase, electronic energies; products apart)

reaction, barrier, reaction energy (kcal/mol)
C=NCC(=C)C(C)F >> C#N.C=C(C)C(C)F  45.5 ± 0.6  -0.3 ± 0.6
C=NCC(=C)C(C)F >> C=CC(=C)CN=C.F  57.8 ± 0.6  12.9 ± 0.6
C=NCC(=C)C(C)F >> C/C(F)=C1/CCNC1  61.4 ± 2.1  -14.0 ± 0.6
C=NCC(=C)C(C)F >> C/C(F)=C1\CCNC1  62.6 ± 2.1  -14.0 ± 0.6
C=NCC(=C)C(C)F >> C=[NH+][CH-]C(=C)C(C)F  67.7 ± 0.6  21.4 ± 0.6
C/C(N)=C(/Cl)C(C)Cl >> C=C(N)/C(Cl)=C/C.Cl  25.2 ± 0.7  19.6 ± 0.6
C/C(N)=C(/Cl)C(C)Cl >> C/C=C(/Cl)C(C)(N)Cl  31.1 ± 0.6  7.9 ± 0.6
C/C(N)=C(/Cl)C(C)Cl >> C=C/C(Cl)=C(\C)N.Cl  32.9 ± 0.6  16.1 ± 0.6
C/C(N)=C(/Cl)C(C)Cl >> CC(N)=C=C(C)Cl.Cl  66.9 ± 0.6  32.7 ± 0.6
C/C=C1\NCNO1 >> CC1NCNC1=O  30.6 ± 2.1  -61.5 ± 0.5